Easiest reactions found, calculated (electronic energies, gas phase; products apart)

From NC/C(Br)=C/C(=S)CCl
* NC/C(Br)=C/C(S)=C\Cl, Ea = 219 ± 3 kJ/mol; ΔE 4 ± 3 kJ/mol
* NCC(Br)=C=C(S)CCl, Ea = 239 ± 3 kJ/mol; ΔE 54 ± 3 kJ/mol
* NC[C@H](Br)/C=C1/S[C@@H]1Cl, Ea = 274 ± 9 kJ/mol; ΔE 27 ± 3 kJ/mol
* Br.NC=C=CC(=S)CCl, Ea = 298 ± 3 kJ/mol; ΔE 114 ± 3 kJ/mol
* S=C(CCl)CC1(Br)CN1, Ea = 346 ± 3 kJ/mol; ΔE 46 ± 3 kJ/mol